Calculated reaction energies (gas phase, electronic energies; reactants and products apart; closed-shell steps only)

CCC(C)=N.OC/N=C1\CN1

| product | reaction energy (kcal/mol) | kind |
|---|---|---|
| CC.CC(=N)OC/N=C1\CN1 | -3 ± 1 |  |

---

CC1(ON=O)CCC1

| product | reaction energy (kcal/mol) | kind |
|---|---|---|
| CC(=O)CCCN=O | -21 ± 1 |  |
| CC1=CCC1.O=NO | 22 ± 1 |  |
| C=C1CCC1.O=NO | 23 ± 1 |  |

---

C=C(CS)C(N)([SiH2]C)C(C)C

| product | reaction energy (kcal/mol) | kind |
|---|---|---|
| C[SiH2][C@@](N)(C(C)C)[C@]1(C)CS1 | -5 ± 1 |  |
| CC(C)[C@@]1(N)[C@@H](CS)C[Si@H]1C | -6 ± 1 |  |
| C[SiH2][C@@]1(C(C)C)N[C@]1(C)CS | 5 ± 1 |  |
| C=CC(N)([SiH2]C)C(C)C.C=S | 28 ± 1 |  |
| C=CCS.C[SiH2]C(=N)C(C)C | 18 ± 1 |  |
| C=C(CS)C(=N)[SiH2]C.CCC | 15 ± 1 |  |

---

C=C1CC1(Cl)Cl.OC(S)(Cl)C=S

| product | reaction energy (kcal/mol) | kind |
|---|---|---|
| O[C@@](S)(Cl)[C@H](S)CC1=CC1(Cl)Cl | -21 ± 1 | addition |
| O[C@@](Cl)(C=S)SC[C@@H]1CC1(Cl)Cl | -36 ± 1 | addition |

---

CC/N=C(/C)N=O

| product | reaction energy (kcal/mol) | kind |
|---|---|---|
| C/C=N\C(C)=N/O | -21 ± 2 | [1,5] hydrogen shift |
| C/C=N/C(C)=[NH+]/[O-] | -15 ± 2 | [1,4] hydrogen shift |
| C=C([N-]CC)[NH+]=O | 33 ± 2 | [1,3] hydrogen shift |
| C=C(N=O)NCC | -3 ± 2 | [1,3] hydrogen shift |

---

NN1C=CC1Br

| product | reaction energy (kcal/mol) | kind |
|---|---|---|
| N/N=C/C=C/Br | -24 ± 1 | ring opening |
| BrC1=CC=N1.N | 23 ± 1 | loss of ammonia |
| N=[N+]1[CH-]CC1Br | 5 ± 1 | [1,4] hydrogen shift |